Retro-[4+2] cycloaddition: 12 computed examples (gas phase, electronic energies; products apart; closed-shell steps only; from a machine-learned potential)

(reaction energy; eV)
NC1=C(O)COCO1 → C=C(O)C(N)=O.C=O: -0.16 ± 0.02
O=C1C=C=CSS1 → C#CC=S.O=C=S: -0.08 ± 0.02
CCN1CON=C(C)C1N=O → C/C(=C\N=O)N=O.C=NCC: 1.78 ± 0.09
CON1CC(C)=NSO1 → C=C(C)N=S.CON=O: 1.00 ± 0.09
C1=CCN=C(C2=CCO2)N=1 → C=CC#N.N#CC1=CCO1: -1.31 ± 0.03
C=C=CC1(C)CSC(Cl)=C=N1 → C=C=CC(=C)C.N#CC(=S)Cl: -0.42 ± 0.04
O=C(Cl)N1C=CSC=C1 → C#C.O=C(Cl)/N=C/C=S: 2.84 ± 0.03
C#CC1PCCC=C1CBr → C#C/C=C(/C=C)CBr.C=P: 1.80 ± 0.03
CC1=NC(O)CCC1 → C=C.C=C(C)/N=C/O: 1.71 ± 0.02
CN1C=CSSC1(Br)C#N → C/N=C/C=S.N#CC(=S)Br: 1.54 ± 0.03
C[C@H]1C=C(C=O)C[C@H](C)O1 → C=C(C=O)/C=C\C.CC=O: 1.33 ± 0.02
C=C(C#N)C1=CCOCO1 → C=CC(=O)C(=C)C#N.C=O: 0.89 ± 0.03